Lowest calculated barriers found (gas phase, no zero-point energy; products apart)

From C=C/C=C/C(=O)S
1. C=C/C=C/C(O)=S; ΔE 0.4 ± 0.5 kcal/mol, barrier 30.1 ± 0.5 kcal/mol  ([1,3] hydrogen shift)
2. C=CC=C.O=C=S; ΔE -3.2 ± 0.5 kcal/mol, barrier 51.4 ± 2.1 kcal/mol  (loss of butadiene)
3. C/C=C\C1SC1=O; ΔE 11.1 ± 0.5 kcal/mol, barrier 53.5 ± 0.5 kcal/mol
4. O/C(S)=C\C1C=C1; ΔE 53.6 ± 0.5 kcal/mol, barrier 90.6 ± 0.5 kcal/mol